Easiest reactions found, calculated (gas phase, no zero-point energy; products apart; closed-shell steps only; machine-learned potential)

Reactions of CCCC(SC)C(C)=O
* C=S.CCC/C=C(\C)O, Ea = 51.7 ± 0.6 kcal/mol   reaction energy 38.3 ± 0.6 kcal/mol
* CCC/C(SC)=C(\C)O, Ea = 68.9 ± 0.6 kcal/mol   reaction energy 6.4 ± 0.6 kcal/mol
* C=C(O)C(CCC)SC, Ea = 69.4 ± 0.6 kcal/mol   reaction energy 11.9 ± 0.6 kcal/mol
* CCC(CSC)C(C)=O, Ea = 98.1 ± 0.8 kcal/mol   reaction energy 1.3 ± 0.6 kcal/mol
* CSCCCCC(C)=O, Ea = 99.3 ± 0.6 kcal/mol   reaction energy 1.4 ± 0.6 kcal/mol

* * *

Reactions of CC1=C(N)O[C@@H](C)[C@H]2C[Si@@H]12
* C/C=C\C/[SiH]=C(/C)C(N)=O, Ea = 21.2 ± 0.7 kcal/mol   reaction energy -4.7 ± 0.7 kcal/mol
* C[C@@H]1OC(=N)[C@H](C)[Si@@H]2C[C@H]12, Ea = 62.0 ± 0.7 kcal/mol   reaction energy -0.8 ± 0.7 kcal/mol
* CC1=CC[SiH]=C(C)C(N)O1, Ea = 64.5 ± 0.8 kcal/mol   reaction energy 15.2 ± 0.7 kcal/mol
* C=C1[SiH-][C@@H](C)C(=[NH2+])O[C@H]1C, Ea = 65.3 ± 0.7 kcal/mol   reaction energy 16.8 ± 0.7 kcal/mol
* CC1=[SiH]C=C[C@H](C)O[C@H]1N, Ea = 73.5 ± 0.7 kcal/mol   reaction energy 18.4 ± 0.7 kcal/mol

* * *

Reactions of N=C1C[C@@H]1[C@H](O)Cl
* Cl.N=C1CC1C=O, Ea = 29.5 ± 0.5 kcal/mol   reaction energy 9.6 ± 0.5 kcal/mol
* Cl.N=C1C/C1=C/O, Ea = 52.7 ± 0.5 kcal/mol   reaction energy 24.1 ± 0.5 kcal/mol
* CC(C=O)C(=N)Cl, Ea = 60.0 ± 0.5 kcal/mol   reaction energy -30.5 ± 0.5 kcal/mol
* N=C(O)C/C=C/Cl, Ea = 62.5 ± 0.5 kcal/mol   reaction energy -31.3 ± 0.5 kcal/mol
* N#CCCC(O)Cl, Ea = 72.5 ± 0.5 kcal/mol   reaction energy -40.1 ± 0.5 kcal/mol

* * *

Reactions of CCC(C)=C=C(SC)C(C)O
* CC=O.CCC(C)C#CSC, Ea = 47.1 ± 0.8 kcal/mol   reaction energy 19.1 ± 0.8 kcal/mol
* CC/C(C)=C/C(SC)C(C)=O, Ea = 49.7 ± 0.8 kcal/mol   reaction energy -21.9 ± 0.8 kcal/mol
* C=C(C#CC(C)O)CC.CS, Ea = 60.9 ± 0.8 kcal/mol   reaction energy 27.4 ± 0.8 kcal/mol
* CC[C@@]1(C)C=C(SC)[C@H](O)C1, Ea = 109.2 ± 0.8 kcal/mol   reaction energy -25.5 ± 0.8 kcal/mol

* * *

Reactions of CPCCCCCl
* C=CCCPC.Cl, Ea = 60.9 ± 0.5 kcal/mol   reaction energy 19.1 ± 0.5 kcal/mol
* CPCCC(C)Cl, Ea = 70.8 ± 0.5 kcal/mol   reaction energy -3.0 ± 0.5 kcal/mol
* CP1CCCC1.Cl, Ea = 71.0 ± 0.5 kcal/mol   reaction energy -4.2 ± 0.5 kcal/mol
* CCCC(Cl)PC, Ea = 106.0 ± 0.5 kcal/mol   reaction energy -1.2 ± 0.5 kcal/mol

* * *

Reactions of COC[O+](CCCl)[B-](F)(F)F
* COCF.FB(F)OCCCl, Ea = 34.8 ± 0.8 kcal/mol   reaction energy 16.8 ± 0.8 kcal/mol
* C.FB(F)F.O=COCCCl, Ea = 88.0 ± 2.2 kcal/mol   reaction energy -3.3 ± 0.8 kcal/mol